Calculated reactions (gas phase, electronic energies; products apart; closed-shell steps only; machine-learned potential)

BS[C@@]1(C)C[O:1][C@H:2]([SiH2:3]C)C1 → BS[C@@]1(C)C[O:1][Si@@H:3](C)[CH2:2]C1 (rearrangement): broken O1-C2, Si3-H4; formed O1-Si3, C2-H4; activation energy 239 ± 3 kJ/mol; reaction energy -192 ± 3 kJ/mol

C[SiH2][C@@H]1C[C@@:3](C)([S:2][BH2:1])CO1 → C[SiH2][C@@H]1C[C@H:3](C)CO1.[BH:1]=[S:2] (fragmentation): broken B1-H4, S2-C3; formed C3-H4; activation energy 275 ± 9 kJ/mol; reaction energy +19 ± 3 kJ/mol

---

c1c[n:4][c:3]([S:2][CH3:1])o1 → [CH2:1]=[S:2].c1c[nH+:4][c-:3]o1 (fragmentation): broken C1-H5, S2-C3; formed N4-H5; activation energy 258 ± 2 kJ/mol; reaction energy +246 ± 2 kJ/mol

CSc1n[cH:1][cH:2]o1 → CSC1=N[C:1][CH2:2]O1 ([1,2] hydrogen shift): broken C1-H3; formed C2-H3; activation energy 314 ± 2 kJ/mol; reaction energy +242 ± 2 kJ/mol

c1n[c:2](S[CH3:1])o[cH:3]1 → C1=N[C:2]2(O[CH2:3]1)S[CH2:1]2 (rearrangement): broken C1-H4; formed C1-C2, C3-H4; activation energy 347 ± 2 kJ/mol; reaction energy +80 ± 2 kJ/mol

c1c[o:4][c:3]([S:2][CH3:1])n1 → C(=C/[O:4][CH3:1])/N=[C:3]=[S:2] (rearrangement): broken C1-S2, C3-O4; formed C1-O4; activation energy 357 ± 2 kJ/mol; reaction energy +82 ± 2 kJ/mol

CSc1oc[cH:2][n:1]1 → CSc1oc[c-:2][nH+:1]1 ([1,2] hydrogen shift): broken C2-H3; formed N1-H3; activation energy 380 ± 2 kJ/mol; reaction energy +204 ± 2 kJ/mol

c1c[o:4][c:3]([S:2][CH3:1])n1 → C1=C[O:4][S:2][C:3]([CH3:1])=N1 (rearrangement): broken C1-S2, C3-O4; formed C1-C3, S2-O4; activation energy 435 ± 3 kJ/mol; reaction energy +106 ± 2 kJ/mol